Lowest calculated barriers found (gas phase, electronic energies; products apart; closed-shell steps only; ±0.5 kcal/mol)

Start: CC1CO/C1=C\Br
* C=CC.O=C=CBr, ΔE 14 kcal/mol, activation energy 56 kcal/mol  (retro-[2+2] cycloaddition)
* CC1C=[O+][C-]1CBr, ΔE 46 kcal/mol, activation energy 86 kcal/mol  ([1,4] hydrogen shift)
* CC(=C=CBr)CO, ΔE 6 kcal/mol, activation energy 94 kcal/mol